Calculated relative energies of isomers, kcal/mol (gas phase, electronic energies; best shapes found)

O=C=C1C=CN=C(O)C1=S  0
O=C=C1CC=NC(=O)C1=S  13 ± 1
O=C=C1C=CN=C([O-])C1=[SH+]  28 ± 1
O=C1[S+]=C2C1=CCN=C2[O-]  45 ± 2